Isomers by computed energy, kcal/mol (gas phase, electronic energies; best shapes found; from a machine-learned potential)

| isomer | energy |
|---|---|
| N=CC(=N)C=C=O | 0.0 |
| NC1N=C1C=C=O | 23.2 ± 0.5 |
| N=CC1=NC1C=O | 28.2 ± 0.5 |
| N=C(C#[NH+])/C=C/[O-] | 44.6 ± 0.5 |

| isomer | energy |
|---|---|
| C=C(N)C(=N)C#CC | 0.0 |
| C=C1N/C(=C/C)C1=N | 2.7 ± 0.6 |
| C=C=C=C([NH-])C(C)=[NH2+] | 32.3 ± 2.1 |

| isomer | energy |
|---|---|
| C=C(CC)CP(=O)(OC)OC | 0.0 |
| CCC/C=C\P(=O)(OC)OC | 0.5 ± 0.8 |
| C=CC(C)CP(=O)(OC)OC | 0.8 ± 0.8 |
| C=CCCCP(=O)(OC)OC | 0.9 ± 0.8 |
| COP(=O)(CC1CCC1)OC | 4.3 ± 0.8 |
| COP(O)(=CC1CCC1)OC | 49.7 ± 0.8 |
| COP1(O)(CC2CCC2)CO1 | 54.4 ± 0.8 |

| isomer | energy |
|---|---|
| CC1(S)OCOC1=O | 0.0 |
| CO[C@@]12OCO[C@@H]1S2 | 37.0 ± 0.6 |
| COC1=C(S)OCO1 | 44.0 ± 0.6 |

| isomer | energy |
|---|---|
| C=CNC(C)=O | 0.0 |
| C/C(O)=C/C=N | 6.4 ± 0.4 |
| C/C(O)=C\C=N | 16.1 ± 0.4 |
| CC1(O)C=CN1 | 36.6 ± 0.4 |

| isomer | energy |
|---|---|
| CC1OC(C=N)=CN1C | 0.0 |
| C=NC(C)OC1=CNC1 | 35.1 ± 0.6 |
| C[C@@H]1OC2=CN[C@H]2N1C | 40.3 ± 0.6 |
| C[C@@H]1O[C@@]23CN2[C@H]3N1C | 40.9 ± 0.6 |